Easiest reactions found, calculated (gas phase, no zero-point energy; products apart; closed-shell steps only; machine-learned potential, ±0.5 kcal/mol)

Reactant: CC(C)COCc1ccc(F)cc1
Product: C=C1C=CC(F)=CC1.CC(C)C=O
Reaction energy: 35 kcal/mol
Barrier: 62 kcal/mol

Reactant: CSCOCCN
Product: C1COCN1.CS
Reaction energy: 9 kcal/mol
Barrier: 66 kcal/mol

Reactant: CSCOCCN
Product: C=S.COCCN
Reaction energy: 28 kcal/mol
Barrier: 66 kcal/mol

Reactant: CSCOCCN
Product: C=COCSC.N
Reaction energy: 12 kcal/mol
Barrier: 74 kcal/mol

Reactant: CSCOCCN
Product: C=CN.CSCO
Reaction energy: 10 kcal/mol
Barrier: 76 kcal/mol

Reactant: CSCOCCN
Product: CSC.NCC=O
Reaction energy: 4 kcal/mol
Barrier: 77 kcal/mol

Reactant: CSCOCCN
Product: C1CN1.CSCO
Reaction energy: 27 kcal/mol
Barrier: 86 kcal/mol